Computed activation energies (electronic energies, gas phase; from a machine-learned potential, ±0.6 kcal/mol)

# CO[C@](F)(Cl)[C@H](C)PC
- CO/C(F)=C(\C)PC.Cl: Ea = 37.7 kcal/mol
- CO/C(Cl)=C(/C)PC.F: Ea = 56.0 kcal/mol
- CF.CPC(C)C(=O)Cl: Ea = 76.4 kcal/mol
- C.CC(C(=O)F)P(C)Cl: Ea = 82.1 kcal/mol
- C.C=PC(C)C(=O)F.Cl: Ea = 87.7 kcal/mol